Computed reactions, easiest found (gas phase, no zero-point energy; ±0.6 kcal/mol)

Reactions of CS(=O)C[Cl+][Al-]([Cl])([Cl])[Cl]

| product | barrier (kcal/mol) | reaction energy (kcal/mol) | kind |
|---|---|---|---|
| CCS(=O)[Cl+][Al-]([Cl])([Cl])[Cl] | 35.1 | -14.9 |  |
| C[S+](O)[CH-][Cl+][Al-]([Cl])([Cl])[Cl] | 41.5 | 19.9 | [1,3] hydrogen shift |